Calculated relative energies of isomers, kJ/mol (electronic energies, gas phase; best shapes found; machine-learned potential, ±3 kJ/mol)

isomer,energy
CC(=N)C(C)(CN)CBr,0
C=C(N)CC(C)(Br)CN,1
C=C(N)C(C)(CN)CBr,5
[CH-]=C([NH3+])C(C)(CN)CBr,283